Calculated barriers (gas phase, no zero-point energy; relative to separate molecules; from a machine-learned potential, ±0.7 kcal/mol)

{
  "reactant": "C=C(O)NCC.CNC1CC1=O",
  "reactions_kcal_mol": [
    {
      "product": "CCNC(=O)C[C@@]1(O)C[C@H]1NC",
      "barrier": 3,
      "type": "addition"
    }
  ]
}

{
  "reactant": "C[BH-](C)N(C)/C=[NH+]\\C(C)=O",
  "reactions_kcal_mol": [
    {
      "product": "CB(C)N(C)CNC(C)=O",
      "barrier": 32,
      "type": "[1,3] hydrogen shift"
    }
  ]
}

{
  "reactant": "CCSC(CO)(C[SiH3])NC",
  "reactions_kcal_mol": [
    {
      "product": "C/N=C(\\CO)C[SiH3].CCS",
      "barrier": 38
    },
    {
      "product": "C=C.CNC(S)(CO)C[SiH3]",
      "barrier": 80,
      "type": "loss of ethylene"
    },
    {
      "product": "CCSC(C)(C[SiH2]O)NC",
      "barrier": 83
    },
    {
      "product": "C=O.CCSC(C[SiH3])NC",
      "barrier": 91,
      "type": "loss of formaldehyde"
    },
    {
      "product": "CCS/C(CO)=N\\C.C[SiH3]",
      "barrier": 97
    }
  ]
}